Reactions found by calculation (gas phase, no zero-point energy; ±0.6 kcal/mol)

CO/[N:4]=[C:3](/C)[CH:2](O)[BH2:1] → CO/[NH+:4]=[C:3](C)/[BH-:1]=[CH:2]/O (rearrangement): broken B1-H5, C2-C3; formed B1-C3, N4-H5; reaction energy +3.6 kcal/mol, Ea = 50.8 kcal/mol

BC(O)/C([CH3:1])=[N:2]\OC → BC(O)C(=[CH2:1])[NH:2]OC ([1,3] hydrogen shift): broken C1-H3; formed N2-H3; reaction energy +12.1 kcal/mol, Ea = 67.9 kcal/mol